Loss of hydrogen sulfide, calculated barrier and reaction energy (gas phase, electronic energies; products apart; closed-shell steps only; from a machine-learned potential, ±3 kJ/mol)

barrier, reaction energy in kJ/mol
CCC(S)OCO | C/C=C/OCO.S | 252 | 93
C=C[C@H](O)[C@@H](C=C)SS | C=CC(=S)C(O)C=C.S | 289 | 76
CC(N)C/C(Cl)=C/SS | CC(N)CC(Cl)=C=S.S | 337 | 125
O=C1N[C@H](S)[C@H]1CCl | O=C1NC=C1CCl.S | 284 | 156
CC1=C(Cl)C1S | C=C1C=C1Cl.S | 224 | 124
O=C1N[C@H](S)[C@H]1CCl | O=C1N=CC1CCl.S | 267 | 138
NCC1=CC1(O)S | NCC1=CC1=O.S | 159 | 21
CSC1(S)C=NCC1=O | CSC1=CN=CC1=O.S | 214 | 105
CNC(C)(C)C(C)(O)S | CNC(C)(C)C(C)=O.S | 201 | 33
CC(=N)OC(Br)C(S)S | CC(=N)OC(Br)C=S.S | 195 | 88
CO[C@H]1NP[C@H](S)CS1 | COC1NP=CCS1.S | 277 | 76
C[C@H]1N[C@H](S)C(C)(C)O1 | CC1N=CC(C)(C)O1.S | 164 | 47